Isomers, calculated energies in kJ/mol (electronic energies, gas phase; best shapes found; ±3 kJ/mol)

isomer,energy
CC/C(F)=C/C(CC)CCl,0
CC/C=C(\F)C(CC)CCl,3
CCC[C@]1(F)[C@@H](C)[C@@H]1CCl,36
CC[C@H]1[C@H](F)[C@]1(CC)CCl,46
CCC[C@]1(F)[C@@H](Cl)[C@@H]1CC,54

isomer,energy
BN(C)[C@H]1C=N[C@H](CC)C1,0
CCC1C=C[BH2-][N+](C)=CN1,58
CCC1CC2[BH2-][N+]2(C)C=N1,90
C=C[BH2-]/[N+](C)=C\N=C\CC,149

isomer,energy
[S-]C1=C[NH+]=CSC1,0
[C]1S[C@H]2N[C@@H]1CS2,117
C1=C2CSC(N1)S2,135

isomer,energy
C/N=C/CC=C=O,0
CNC1CC1=C=O,89
C=[NH+]C1C/C1=C\[O-],257